Easiest reactions found, calculated (electronic energies, gas phase; products apart; closed-shell steps only)

reaction, reaction energy, barrier (kJ/mol)
CC1=C(CO)B1>>B=C(C)/C=C\O,99 ± 2,238 ± 2
CC1=C(CO)B1>>B=C(C=C)CO,105 ± 2,274 ± 2
CC1=C(CO)B1>>B=C(C)C1CO1,159 ± 2,294 ± 2
CC1=C(CO)B1>>C=C1BC1=C.O,170 ± 2,304 ± 2
CC1=C(CO)B1>>C[C@H]1B[C@@]12CO2,180 ± 2,370 ± 2
CC1=C(CO)B1>>CC#CBCO,9 ± 2,378 ± 9
CC1=C(CO)B1>>C=O.CC1=CB1,91 ± 2,386 ± 2
CCC(=C=S)OC(=N)SC>>CCC(=O)C=S.CSC#N,-27 ± 3,155 ± 3
CCC(=C=S)OC(=N)SC>>CCC(=C=S)NC(=O)SC,-100 ± 3,199 ± 9
CCC(=C=S)OC(=N)SC>>C=C.CSC(=N)OC#CS,200 ± 3,270 ± 3